Calculated start, saddle point and product (gas phase, electronic energies; ±0.7 kcal/mol)

CC[C@](Cl)(C#CCl)[C@H](C)N → CC=N.CCC(Cl)=C=CCl

Start (Å)
C -2.548 -0.276 -0.646
C -1.111 -0.751 -0.517
C -0.168 0.242 0.165
Cl -0.678 0.420 1.899
C -0.259 1.561 -0.455
C -0.298 2.628 -1.014
Cl -0.365 4.083 -1.760
C 1.317 -0.225 0.128
C 1.523 -1.608 0.722
N 2.247 0.697 0.750
H -3.148 -1.035 -1.145
H -2.985 -0.088 0.333
H -2.608 0.641 -1.230
H -0.692 -0.948 -1.509
H -1.076 -1.683 0.044
H 1.558 -0.259 -0.938
H 1.217 -1.626 1.768
H 2.581 -1.850 0.668
H 0.965 -2.371 0.186
H 2.124 1.631 0.382
H 2.062 0.748 1.745

Saddle point (Å), 46 kcal/mol above the start
C -2.751 -0.728 -0.937
C -1.235 -0.743 -0.766
C -0.729 0.347 0.134
Cl -1.225 0.173 1.821
C -0.370 1.574 -0.278
C 0.451 2.516 -0.527
Cl 0.272 4.128 -1.040
C 1.670 -0.235 0.140
C 1.631 -1.264 1.215
N 2.331 0.891 0.275
H -3.071 -1.544 -1.584
H -3.248 -0.839 0.025
H -3.072 0.213 -1.380
H -0.754 -0.613 -1.737
H -0.923 -1.711 -0.366
H 1.432 -0.525 -0.876
H 1.604 -0.797 2.197
H 2.525 -1.887 1.147
H 0.763 -1.911 1.116
H 1.811 1.758 -0.247
H 2.544 1.123 1.239

Product (Å), +11 kcal/mol from the start
C -3.087 -0.664 -1.008
C -1.567 -0.682 -0.871
C -1.064 0.384 0.056
Cl -1.510 0.175 1.735
C -0.360 1.428 -0.288
C 0.387 2.433 -0.645
Cl -0.282 3.947 -1.160
C 2.423 -0.362 0.312
C 2.025 -1.328 1.381
N 2.922 0.797 0.471
H -3.413 -1.444 -1.694
H -3.566 -0.834 -0.046
H -3.423 0.297 -1.394
H -1.096 -0.524 -1.840
H -1.239 -1.652 -0.493
H 2.265 -0.688 -0.715
H 2.206 -0.915 2.372
H 2.585 -2.258 1.274
H 0.965 -1.573 1.294
H 1.468 2.390 -0.636
H 3.022 1.002 1.466

Changing bonds at start, saddle and product (Å; atoms numbered as listed): C3-C8 1.56, 2.47, 3.58; N10-H20 1.01, 1.14, 2.42; C6-H20 2.97, 1.58, 1.08


NC1CCC[S+]1[C-]1O[C-]=[N+]1Cl → NC1CCCS1.[C-]#[N+]Cl.[C-]#[O+]

Start (Å)
N 0.789 -1.376 -1.380
C 1.223 -0.888 -0.125
C 1.947 0.451 -0.206
C 0.896 1.553 -0.240
C -0.014 1.313 0.960
S -0.203 -0.483 1.100
H 0.412 -2.312 -1.309
H 0.054 -0.794 -1.767
H 1.802 -1.649 0.390
H 2.576 0.574 0.678
H 2.584 0.446 -1.088
H 1.342 2.543 -0.186
H 0.309 1.493 -1.155
H -1.014 1.729 0.842
H 0.424 1.667 1.891
Cl -3.855 0.815 0.857
N -2.855 -0.518 0.618
C -3.216 -1.799 0.316
O -1.942 -2.028 -0.181
C -1.619 -0.606 -0.159

Saddle point (Å), 17 kcal/mol above the start
N 0.976 -1.451 -1.153
C 1.441 -0.937 0.112
C 2.062 0.447 -0.045
C 0.917 1.452 -0.009
C 0.109 1.128 1.242
S 0.133 -0.690 1.407
H 0.604 -2.385 -1.038
H 0.213 -0.883 -1.504
H 2.151 -1.648 0.528
H 2.735 0.635 0.793
H 2.632 0.487 -0.970
H 1.276 2.479 0.012
H 0.288 1.336 -0.894
H -0.921 1.471 1.175
H 0.565 1.566 2.129
Cl -3.860 1.400 0.124
N -3.267 -0.194 -0.010
C -3.713 -1.736 -0.561
O -2.494 -1.960 -0.710
C -2.209 -0.385 -0.771

Product (Å), -71 kcal/mol from the start
N 0.700 -1.407 -1.068
C 1.141 -0.893 0.204
C 1.976 0.371 0.033
C 0.997 1.532 -0.083
C 0.056 1.413 1.111
S -0.199 -0.374 1.384
H 0.184 -2.267 -0.945
H 0.074 -0.756 -1.527
H 1.701 -1.676 0.709
H 2.600 0.511 0.916
H 2.617 0.269 -0.841
H 1.504 2.497 -0.086
H 0.431 1.452 -1.013
H -0.904 1.895 0.936
H 0.504 1.843 2.005
Cl -3.798 0.748 0.551
N -2.889 0.608 -0.777
C -2.866 -2.691 0.105
O -2.020 -3.419 -0.062
C -2.170 0.477 -1.698

Changing bonds at start, saddle and product (Å; atoms numbered as listed): S6-C20 1.90, 3.21, 3.76; N17-C18 1.36, 1.70, 3.41; O19-C20 1.46, 1.60, 4.23